Calculated reactions, lowest barriers found (electronic energies, gas phase; products apart; closed-shell steps only; from a machine-learned potential)

Start: COC(=O)CC(O)COO
  C=O.COC(=O)CC=O.O   ΔE = -31.4 ± 0.4 kcal/mol; barrier 39.2 ± 0.5 kcal/mol
  CO[C@]1(O)C[C@@H](COO)O1   ΔE = 24.0 ± 0.4 kcal/mol; barrier 56.0 ± 0.4 kcal/mol
  COC(=O)C/C=C/OO.O   ΔE = 15.1 ± 0.4 kcal/mol; barrier 78.1 ± 0.4 kcal/mol  (loss of water)
  COC(=O)CC=O.COO   ΔE = 19.4 ± 0.4 kcal/mol; barrier 96.6 ± 0.4 kcal/mol

Start: CP(C)(=O)CC(O)CCN
  CP1(C)(O)CC(CCN)O1   ΔE = 24.9 ± 0.7 kcal/mol; barrier 33.8 ± 0.7 kcal/mol
  C=P(C)(C)O.NCCC=O   ΔE = 52.6 ± 0.7 kcal/mol; barrier 47.9 ± 0.7 kcal/mol
  CP(C)(O)=CC(O)CCN   ΔE = 32.4 ± 0.7 kcal/mol; barrier 57.2 ± 0.7 kcal/mol  ([1,3] hydrogen shift)
  C=CC(O)CP(C)(C)=O.N   ΔE = 19.7 ± 0.7 kcal/mol; barrier 66.2 ± 0.7 kcal/mol  (loss of ammonia)

Start: C#CCC(O)CN=[N+]=[N-]
  C#CCC(O)N=C.N#N   ΔE = -47.4 ± 0.6 kcal/mol; barrier 44.7 ± 2.1 kcal/mol  (loss of nitrogen)
  C#CCC(=C)O.[N-]=[N+]=N   ΔE = 15.4 ± 0.6 kcal/mol; barrier 49.3 ± 0.6 kcal/mol
  C#CCC(O)C=N.N#N   ΔE = -51.6 ± 0.6 kcal/mol; barrier 50.9 ± 2.1 kcal/mol  (loss of nitrogen)
  C#CCC(O)/C=N/N=N   ΔE = 11.5 ± 0.6 kcal/mol; barrier 61.3 ± 0.7 kcal/mol  ([1,4] hydrogen shift)
  C#CCC1CN=[N+]([NH-])O1   ΔE = 40.8 ± 0.6 kcal/mol; barrier 74.9 ± 0.6 kcal/mol

Start: C#CCC(O)CON=O
  C#CCC(CO)ON=O   ΔE = 0.8 ± 0.6 kcal/mol; barrier 40.7 ± 0.6 kcal/mol
  C#CCC(O)C=O.N=O   ΔE = 12.3 ± 2.1 kcal/mol; barrier 45.0 ± 0.6 kcal/mol
  C=C=C.O=CCON=O   ΔE = 18.9 ± 0.6 kcal/mol; barrier 48.4 ± 0.6 kcal/mol
  C=C=C.O=NO/C=C\O   ΔE = 23.7 ± 0.6 kcal/mol; barrier 67.6 ± 0.6 kcal/mol
  C#CC.O=CCON=O   ΔE = 17.6 ± 0.6 kcal/mol; barrier 91.1 ± 0.6 kcal/mol

Start: CC(O)COP(=O)(O)O
  CC1COP(O)(O)(O)O1   ΔE = 10.0 ± 0.6 kcal/mol; barrier 26.4 ± 0.7 kcal/mol
  C=C(C)O.O=P(O)(O)O   ΔE = 13.7 ± 0.6 kcal/mol; barrier 57.4 ± 0.6 kcal/mol
  C[C@H](O)[C@H]1OP1(O)(O)O   ΔE = 53.1 ± 0.6 kcal/mol; barrier 72.1 ± 0.6 kcal/mol
  C=CCOP(=O)(O)O.O   ΔE = 21.3 ± 0.6 kcal/mol; barrier 77.0 ± 0.6 kcal/mol  (loss of water)
  C/C=C/OP(=O)(O)O.O   ΔE = 18.8 ± 0.6 kcal/mol; barrier 78.5 ± 0.6 kcal/mol  (loss of water)

Start: COC(=O)CC(O)CP(C)(C)=O
  COC(=O)CC1CP(C)(C)(O)O1   ΔE = 24.3 ± 0.8 kcal/mol; barrier 32.8 ± 0.8 kcal/mol
  C=P(C)(C)O.COC(=O)CC=O   ΔE = 56.9 ± 0.8 kcal/mol; barrier 48.9 ± 0.8 kcal/mol
  CO[C@]1(O)C[C@H](CP(C)(C)=O)O1   ΔE = 28.8 ± 0.8 kcal/mol; barrier 57.2 ± 0.8 kcal/mol
  C=P(C)(C)O.COC(=O)/C=C\O   ΔE = 52.4 ± 0.8 kcal/mol; barrier 61.2 ± 0.9 kcal/mol
  C.C=[P+]([O-])CC(O)CC(=O)OC   ΔE = 46.5 ± 0.8 kcal/mol; barrier 97.7 ± 0.8 kcal/mol  (loss of methane)
  CO[C]O.CP(C)(=O)CC1CO1   ΔE = 90.2 ± 0.8 kcal/mol; barrier 118.5 ± 0.9 kcal/mol

Start: COP(=O)(OC)OCC(O)CF
  COP1(O)(OC)OCC(CF)O1   ΔE = 14.7 ± 0.8 kcal/mol; barrier 31.9 ± 0.9 kcal/mol
  COP1(O)(OC)O[C@H]1[C@@H](O)CF   ΔE = 48.8 ± 0.8 kcal/mol; barrier 68.8 ± 0.8 kcal/mol
  C=C(O)COP(=O)(OC)OC.F   ΔE = 12.9 ± 0.8 kcal/mol; barrier 73.4 ± 0.8 kcal/mol  (loss of hydrogen fluoride)
  COP1(O)(OCC(O)CF)CO1   ΔE = 51.9 ± 0.8 kcal/mol; barrier 74.3 ± 0.8 kcal/mol
  C=C(O)CF.COP(=O)(O)OC   ΔE = 14.5 ± 0.8 kcal/mol; barrier 74.9 ± 0.9 kcal/mol
  COP(=O)(OC)OC/C=C\F.O   ΔE = 18.7 ± 0.8 kcal/mol; barrier 82.2 ± 0.8 kcal/mol  (loss of water)
  COP(=O)(OC)O/C=C/CF.O   ΔE = 17.6 ± 0.8 kcal/mol; barrier 83.4 ± 0.8 kcal/mol  (loss of water)

Start: CS(=O)(=O)CC(O)COO
  CS1(=O)(O)CC(COO)O1   ΔE = 50.1 ± 0.7 kcal/mol; barrier 52.0 ± 0.7 kcal/mol
  C=S(=O)(O)CC(O)COO   ΔE = 46.5 ± 0.7 kcal/mol; barrier 63.5 ± 0.7 kcal/mol  ([1,3] hydrogen shift)
  C=S(C)(=O)O.O/C=C\OO   ΔE = 69.8 ± 0.7 kcal/mol; barrier 85.3 ± 0.7 kcal/mol

Start: CSCC(O)COP(=O)(O)O
  CSCC1COP(O)(O)(O)O1   ΔE = 9.3 ± 0.8 kcal/mol; barrier 27.0 ± 0.8 kcal/mol
  CSCC(O)COP(=O)([O-])[OH2+]   ΔE = 27.9 ± 0.8 kcal/mol; barrier 50.1 ± 0.8 kcal/mol  ([1,3] hydrogen shift)
  C=C(O)CSC.O=P(O)(O)O   ΔE = 11.3 ± 0.8 kcal/mol; barrier 54.0 ± 0.8 kcal/mol
  CS/C=C\COP(=O)(O)O.O   ΔE = 17.5 ± 0.8 kcal/mol; barrier 73.9 ± 0.8 kcal/mol  (loss of water)

Start: C#CCC(O)COS(C)(=O)=O
  C#CCC1COS(C)(=O)(O)O1   ΔE = 43.1 ± 0.8 kcal/mol; barrier 47.0 ± 0.9 kcal/mol
  C=C=C.CS(=O)(=O)OCC=O   ΔE = 19.4 ± 0.8 kcal/mol; barrier 49.1 ± 0.8 kcal/mol
  C#CCC(=C)O.CS(=O)(=O)O   ΔE = 13.5 ± 0.8 kcal/mol; barrier 52.2 ± 0.8 kcal/mol
  C#CCC(C)=O.CS(=O)(=O)O   ΔE = 2.6 ± 0.8 kcal/mol; barrier 54.2 ± 0.8 kcal/mol
  C#CCC(O)COS(=C)(=O)O   ΔE = 49.0 ± 0.8 kcal/mol; barrier 69.3 ± 0.8 kcal/mol  ([1,3] hydrogen shift)
  C#CC/C=C/OS(C)(=O)=O.O   ΔE = 17.1 ± 0.8 kcal/mol; barrier 71.8 ± 0.8 kcal/mol  (loss of water)
  C=C1CC(COS(C)(=O)=O)O1   ΔE = -5.8 ± 0.8 kcal/mol; barrier 80.3 ± 0.8 kcal/mol

Start: CSCC(O)CP(=O)(O)O
  CSCC1CP(O)(O)(O)O1   ΔE = 16.7 ± 0.7 kcal/mol; barrier 32.5 ± 0.7 kcal/mol
  C=P(O)(O)O.CSCC=O   ΔE = 57.7 ± 0.7 kcal/mol; barrier 53.5 ± 0.7 kcal/mol
  CSC/C=C/P(=O)(O)O.O   ΔE = 17.5 ± 0.7 kcal/mol; barrier 60.8 ± 0.7 kcal/mol  (loss of water)
  CSCC(O)C=P(O)(O)O   ΔE = 39.8 ± 0.7 kcal/mol; barrier 62.8 ± 0.7 kcal/mol  ([1,3] hydrogen shift)
  CSCC(C)O.O=P(=O)O   ΔE = 42.3 ± 0.7 kcal/mol; barrier 70.8 ± 0.7 kcal/mol
  CS/C=C/CP(=O)(O)O.O   ΔE = 15.4 ± 0.7 kcal/mol; barrier 72.3 ± 0.7 kcal/mol  (loss of water)
  CP(=O)(O)O.CSCC=O   ΔE = 14.4 ± 0.7 kcal/mol; barrier 90.1 ± 0.7 kcal/mol

Start: O=NOCC(O)CF
  O=NOC(CO)CF   ΔE = 0.9 ± 0.6 kcal/mol; barrier 39.5 ± 0.6 kcal/mol
  N=O.O=CC(O)CF   ΔE = 12.3 ± 0.6 kcal/mol; barrier 42.4 ± 0.6 kcal/mol
  C=C(O)CF.O=NO   ΔE = 12.6 ± 0.6 kcal/mol; barrier 61.9 ± 0.6 kcal/mol
  C=C(O)CON=O.F   ΔE = 8.6 ± 0.6 kcal/mol; barrier 66.9 ± 0.6 kcal/mol  (loss of hydrogen fluoride)
  O=N[C@H](F)[C@@H](O)CO   ΔE = -3.2 ± 0.6 kcal/mol; barrier 69.4 ± 0.6 kcal/mol
  O.O=NO/C=C/CF   ΔE = 13.1 ± 0.6 kcal/mol; barrier 73.4 ± 0.6 kcal/mol  (loss of water)
  O.O=NOC/C=C\F   ΔE = 14.4 ± 0.6 kcal/mol; barrier 78.2 ± 0.6 kcal/mol  (loss of water)